Computed reactant, transition state and product (gas phase, no zero-point energy; machine-learned potential, ±0.6 kcal/mol)

CS(=O)(=O)OCC[N+](=O)[O-] → C=COS(C)(=O)=O.O=NO

17
reactant, positions in Å
C 1.919 -0.908 0.325
C 1.212 0.330 -0.143
O -0.174 -0.030 -0.294
S -1.111 1.160 -0.791
C -2.621 0.273 -0.760
O -1.120 2.183 0.198
O -0.757 1.483 -2.132
N 1.455 -1.299 1.694
O 1.188 -2.475 1.876
O 1.401 -0.417 2.534
H 2.987 -0.722 0.413
H 1.731 -1.761 -0.318
H 1.615 0.640 -1.107
H 1.302 1.134 0.583
H -2.801 -0.072 0.253
H -3.386 0.978 -1.069
H -2.555 -0.554 -1.460

17
transition state, 54.3 kcal/mol above the reactant
C 1.793 -1.199 0.011
C 1.158 -0.031 -0.376
O -0.197 -0.210 -0.790
S -1.048 1.136 -0.835
C -2.633 0.398 -0.950
O -0.905 1.810 0.413
O -0.749 1.827 -2.043
N 1.647 -0.956 2.043
O 1.911 -1.635 2.995
O 1.180 0.216 2.171
H 2.871 -1.232 0.021
H 1.278 -2.149 0.017
H 1.696 0.733 -0.922
H 1.102 0.421 0.968
H -2.828 -0.151 -0.035
H -3.339 1.216 -1.066
H -2.652 -0.250 -1.820

17
product, 10.7 kcal/mol relative to the reactant
C 2.215 -1.209 -0.483
C 1.414 -0.345 -1.083
O 0.035 -0.413 -0.851
S -0.762 0.959 -0.824
C -2.365 0.301 -1.058
O -0.674 1.519 0.489
O -0.373 1.758 -1.933
N 0.591 -0.726 2.589
O 1.055 -1.335 3.485
O 0.358 0.598 2.940
H 3.268 -1.189 -0.713
H 1.837 -1.928 0.226
H 1.709 0.411 -1.796
H -0.004 0.975 2.117
H -2.566 -0.407 -0.260
H -3.047 1.145 -1.005
H -2.406 -0.170 -2.034

Bond lengths, start to saddle to product (Å; atoms in order): C1-N8 1.50, 2.05, 3.51; C2-H14 1.09, 1.42, 3.74; O10-H14 2.49, 1.22, 0.97


CC/C(=C(\O)OC)C(O)O → CC/C(C=O)=C(\O)OC.O (loss of water)

22
reactant, positions in Å
C 2.198 1.101 0.764
C 0.688 1.140 1.001
C -0.094 0.308 0.019
C -0.181 -1.022 0.137
O 0.333 -1.744 1.167
O -0.747 -1.814 -0.796
C -1.654 -2.791 -0.281
C -0.722 0.998 -1.148
O -1.534 2.031 -0.668
O 0.245 1.627 -1.987
H 2.726 1.707 1.500
H 2.583 0.082 0.823
H 2.428 1.490 -0.225
H 0.463 0.830 2.028
H 0.329 2.165 0.927
H 0.653 -1.131 1.834
H -2.089 -3.274 -1.148
H -2.437 -2.306 0.304
H -1.135 -3.521 0.333
H -1.303 0.290 -1.741
H -1.771 2.573 -1.426
H 0.758 0.932 -2.407

22
transition state, 39.8 kcal/mol above the reactant
C 1.859 1.341 0.915
C 0.355 1.249 1.172
C -0.352 0.387 0.165
C -0.388 -0.962 0.286
O 0.099 -1.636 1.342
O -0.897 -1.754 -0.655
C -1.168 -3.114 -0.303
C -0.922 0.990 -1.010
O -1.169 2.281 -1.036
O 0.440 1.373 -2.272
H 2.341 2.002 1.635
H 2.335 0.361 0.982
H 2.039 1.722 -0.088
H 0.161 0.901 2.194
H -0.089 2.241 1.113
H 0.448 -0.993 1.969
H -1.622 -3.546 -1.188
H -1.859 -3.164 0.535
H -0.251 -3.641 -0.056
H -1.495 0.330 -1.659
H -0.371 2.291 -1.894
H 0.245 1.012 -3.142

22
product, -8.0 kcal/mol relative to the reactant
C 1.922 0.774 0.380
C 0.452 1.042 0.703
C -0.496 0.136 -0.037
C -0.763 -1.113 0.426
O -0.203 -1.631 1.530
O -1.624 -1.936 -0.162
C -1.639 -3.304 0.262
C -1.093 0.557 -1.279
O -0.886 1.640 -1.813
O 1.269 3.435 -1.476
H 2.572 1.434 0.953
H 2.201 -0.259 0.599
H 2.111 0.958 -0.675
H 0.277 0.966 1.783
H 0.214 2.071 0.442
H 0.427 -0.991 1.876
H -2.351 -3.792 -0.392
H -1.961 -3.383 1.296
H -0.654 -3.750 0.147
H -1.774 -0.160 -1.757
H 0.496 2.877 -1.641
H 1.239 4.102 -2.162

Bond lengths, start to saddle to product (Å; atoms in order): C8-O10 1.43, 1.90, 3.73; O9-H21 0.96, 1.17, 1.86; O10-H21 2.30, 1.28, 0.97